Loss of methanol, calculated barrier and reaction energy (gas phase, electronic energies; products apart; closed-shell steps only; from a machine-learned potential, ±0.03 eV)

barrier, reaction energy in eV
- CSC(O)(CN)C(=S)CCl → CO.NCC(=S)C(=S)CCl: 3.14, +1.10
- C=CC(CC)(CBr)OC → C=C=C(CC)CBr.CO: 3.32, +1.10
- C=NC(O)(CO)C(=O)C(C)=O → C=NC(=O)C(=O)C(C)=O.CO: 4.22, +0.92
- COC(=O)C1CC(=O)OC1=O → CO.O=C=C1CC(=O)OC1=O: 2.90, +1.64
- COC1(OC)CCNN1 → CO.COC1=NNCC1: 2.18, +0.38
- COP(C)C(O)O → C=PC(O)O.CO: 2.74, +1.78
- C=C(C)OC(CN)COC → C=C(C)OC(=C)CN.CO: 3.38, +0.65
- COCC(N)OC → CO.NC1CCO1: 4.30, +0.57
- CO[C@@H](C)C#C[C@H](C)F → C=CC#CC(C)F.CO: 3.09, +0.71
- C/C=C(\S)C(F)(S)OC → C/C=C(\S)C(F)=S.CO: 1.77, +0.53